Computed reactions and their energies (electronic energies, gas phase; reactants and products apart; closed-shell steps only; machine-learned potential, ±0.03 eV)

Start: CC(O)C1OO1.FC1=CC(Br)S1

| product | reaction energy (eV) | kind |
|---|---|---|
| CC(O)C=O.O=S1C(F)=CC1Br | -2.31 |  |


Start: CC1(O)CNCCCO1

| product | reaction energy (eV) | kind |
|---|---|---|
| CC(=O)CNCCCO | 0.29 |  |
| C=C(O)CNCCCO | 0.68 |  |
| C=NCCCO.C[C]O | 3.45 |  |
| C.O=C1CNCCCO1 | 0.17 | loss of methane |
| C=NCC(C)(O)OCC | 0.51 |  |
| C=NCCCOC(C)O | 0.69 |  |


Start: C=CC(C)(O)P(C)C

| product | reaction energy (eV) | kind |
|---|---|---|
| C/C(O)=C/CP(C)C | -0.36 | [1,3] shift of a group |
| C=CC(=C)P(C)C.O | 0.47 | loss of water |
| C[C@H]1O[C@]1(C)P(C)C | 0.31 |  |
| C=C=C(C)P(C)C.O | 0.94 | loss of water |
| C=C.CC(=O)P(C)C | 0.55 | loss of ethylene |
| C.C=CC(=O)P(C)C | 0.40 | loss of methane |


Start: C[C@H](F)[C@@H](C)[C@@](C)(N)NN

| product | reaction energy (eV) | kind |
|---|---|---|
| C/C(=N/N)[C@H](C)[C@H](C)F.N | 0.23 | loss of ammonia |
| C/C(=N\N)[C@H](C)[C@H](C)F.N | 0.15 | loss of ammonia |